Easiest reactions found, calculated (gas phase, electronic energies; from a machine-learned potential)

From C/C(F)=C/C(CO)=C(/C)OBr

| product | barrier (kJ/mol) | reaction energy (kJ/mol) |
|---|---|---|
| CC(=O)/C(=C\C(C)(F)Br)CO | 43 ± 9 | -166 ± 3 |

From C#CC1=C=CCC(CC)=N1

| product | barrier (kJ/mol) | reaction energy (kJ/mol) |
|---|---|---|
| C#CC(C#C)=NC(=C)CC | 119 ± 3 | -10 ± 3 |
| C#Cc1cccc(CC)n1 | 168 ± 3 | -307 ± 3 |
| C#CC1=NC(CC)CC#C1 | 236 ± 3 | +69 ± 3 |
| C#CC1=C=CC/C(=C\C)N1 | 275 ± 3 | -5 ± 3 |
| C#CC12C=C1CC(CC)=N2 | 337 ± 3 | +42 ± 3 |